[1,3] hydrogen shift, calculated (gas phase, no zero-point energy; closed-shell steps only; machine-learned potential)

reaction energy in kJ/mol
COC(=O)NC(=O)NCN | COC(=O)/N=C(/O)NCN | 71 ± 3
CCC(CNC)C(N)=O | CC/C(CNC)=C(/[NH3+])[O-] | 171 ± 3
CN(C)NC(N)=O | CN(C)/N=C(\N)O | 52 ± 2
CS(=O)(=O)NC(=O)NCN | C=S(=O)(O)NC(=O)NCN | 193 ± 3
NC(=O)NC=O | N/C(O)=N\C=O | 57 ± 2
CC(=O)NC(=O)NO | C/C(O)=N\C(=O)NO | 45 ± 2
CNC(N)=O | CNC(=N)O | 61 ± 1
CSNC(=O)NCC#N | CS[NH2+]/C([O-])=N/CC#N | 153 ± 3
COc1ccc(NC(=O)Nc2ccc(F)cc2)cc1 | COc1ccc(/N=C(/O)Nc2ccc(F)cc2)cc1 | 59 ± 6
CP(C)NC(N)=O | CP(C)[NH2+]C(=N)[O-] | 147 ± 2
O=C(NO)Nc1ccco1 | [O-]/C(=N\c1ccco1)[NH2+]O | 76 ± 3
NC(=O)Nc1ccncc1 | N=C(O)Nc1ccncc1 | 63 ± 3
C=C(C)NC(O)C(C)(C)C | C=C([CH2-])[NH2+]C(O)C(C)(C)C | 234 ± 3
O=C(Nc1cccs1)NC1CO1 | [O-]/C(=N\c1cccs1)[NH2+]C1CO1 | 120 ± 4
NC(=O)NS | N=C(O)NS | 64 ± 1